Easiest reactions found, calculated (gas phase, no zero-point energy; reactants and products apart; ±0.6 kcal/mol)

product, reaction energy, barrier (kcal/mol)

Reactions of CC1C(=O)BN=C1N
CC1C(=N)NBC1=O	-12.2	37.7
CC1C(=N)N=[BH-]C1=[OH+]	36.0	69.1
CC1=C(O)BN=C1N	5.8	71.2
CCC(=N)/N=[BH-]\C#[O+]	23.4	83.1
N[C@@]12C[C@@H]1C(=O)BN2	9.7	93.4
CCC(=O)BN=C=N	11.0	101.6

Reactions of C[C@@H]([SiH2]NO)[C@H](O)[SiH3]
C/C=C/[SiH3].ON[SiH2]O	-20.5	32.0
CC(CO)[SiH2]NO[SiH3]	-25.8	57.6
C/C(=C\[SiH3])[SiH2]NO.O	6.0	63.7
C[C@@H]([SiH]=N)[C@H](O)[SiH3].O	-13.5	70.0

Reactions of C=CN(C)NC.SCC1=CCO1
CNN(C)[C@@H](C)[C@H]1CO/C1=C\S	-30.0	35.0
CNN(C)[C@@H](C)[C@@]1(CS)C=CO1	-20.9	42.8